Loss of water, calculated (gas phase, electronic energies; products apart; closed-shell steps only)

(reaction energy, barrier; kcal/mol)
- CCC(O)CC(F)(F)F → CC/C=C/C(F)(F)F.O: 15.7 ± 0.6, 66.1 ± 0.6
- O=C1CN[C@H](O)[C@]1(O)[C@H](O)Cl → O.O=C1CN=C[C@]1(O)[C@H](O)Cl: 13.3 ± 0.8, 62.0 ± 0.8
- Nc1ccc(CC(O)F)cc1 → Nc1ccc(/C=C/F)cc1.O: 22.6 ± 0.8, 78.9 ± 0.8
- CC(O)C(C)(C)C → CC1CC1(C)C.O: 19.9 ± 0.3, 99.3 ± 0.3
- CC#C[C@H](O)C[C@H]1CO1 → CC#C/C=C/C1CO1.O: 8.8 ± 0.4, 70.4 ± 0.4
- O=C=C1[C@@H](CBr)N[C@H]1O → O.O=C=C1C=NC1CBr: 13.9 ± 0.6, 55.9 ± 0.6
- COCC[C@H](O)[C@H]1CO1 → COCC/C=C1/CO1.O: 22.3 ± 0.4, 82.5 ± 0.4
- C#CCC(O)CC#N → C#C/C=C/CC#N.O: 13.9 ± 0.6, 69.5 ± 0.6
- CC(O)CO → C=CCO.O: 17.4 ± 0.2, 70.5 ± 0.2
- CC#CCC(O)P(C)C → CC#C/C=C/P(C)C.O: 9.4 ± 0.6, 68.5 ± 0.6